Loss of acetaldehyde: 12 computed examples (gas phase, no zero-point energy; products apart; closed-shell steps only)

(reaction energy, barrier; kcal/mol)
- CCC#COC(C)O → CC=O.CCC=C=O: -15.4 ± 0.3, 23.0 ± 0.3
- CC(=O)[C@](C)(Br)[C@H](C)O → C/C(O)=C(/C)Br.CC=O: +27.6 ± 0.6, 38.2 ± 0.6
- CCC#COC(C)O → CC=O.CCC#CO: +14.2 ± 0.3, 44.0 ± 0.3
- C=COCCC(C)OC → C=CC(C)OC.CC=O: +6.5 ± 0.4, 50.6 ± 0.4
- C[C@H]1CCC=N[C@@H]1[C@H](C)O → CC1C=NCCC1.CC=O: +17.7 ± 0.7, 51.3 ± 0.7
- COCC(=C=O)C(C)O → CC=O.COCC#CO: +48.7 ± 0.4, 53.0 ± 0.4
- CC(C)C(=C=S)C(C)O → CC(C)C=C=S.CC=O: +15.5 ± 0.6, 63.4 ± 0.6
- CC(=O)C(=O)CS → CC=O.O=C1CS1: +28.9 ± 0.5, 63.7 ± 0.5
- COCC(=C=O)C(C)O → CC=O.COCC=C=O: +16.8 ± 0.4, 65.2 ± 0.4
- CC1(/C(O)=C/N)OCCO1 → CC(=O)/C(O)=C/N.CC=O: -3.1 ± 0.7, 75.0 ± 0.7
- CC(=O)C(C)(S)C(F)F → CC(=S)C(F)F.CC=O: +27.1 ± 0.6, 77.6 ± 2.1
- CCCC[C@H](CN)[C@@H](C)O → CC=O.CCCCCCN: +13.2 ± 0.7, 89.6 ± 0.7